[R]C(=O)CC(=O)Cl: computed barriers for 5 substituents R (gas phase, no zero-point energy; closed-shell steps only; lowest routes found; machine-learned potential)

R = carbamoyl: NC(=O)C(=O)CC(=O)Cl → NC(=O)C(=O)/C=C(\O)Cl

| R | barrier (eV) | reaction energy (eV) |
|---|---|---|
| chloromethyl | 2.95 ± 0.02 | 0.18 ± 0.02 |
| 4-methoxyphenyl | 3.00 ± 0.04 | 0.16 ± 0.04 |
| carbamoyl | 1.57 ± 0.03 | 0.15 ± 0.03 |
| H | 2.89 ± 0.02 | 0.13 ± 0.02 |
| dimethylphosphino | 2.94 ± 0.03 | 0.16 ± 0.03 |